Isomers, calculated energies in kcal/mol (gas phase, no zero-point energy; best shapes found; machine-learned potential, ±0.6 kcal/mol)

CCC1=C(CC[SiH3])CCC1=O < C/C=C(CC[SiH3])\C(C=O)=C/C < C/C=C(/CC[SiH3])C(=C=O)CC < CC/C(CC[SiH3])=C1/C(=O)C1C < C=CC1(CC[SiH3])C(O)=C1CC
0.0, 25.5, 30.0, 54.4, 70.7

C=C(C)C(=O)C1[Si-]=[S+]1 < C[Si]1(C=S)CC1=C=O < CC1(C=O)C[Si]1=C=S < CC(=C=O)C[Si]1=CS1 < CC(=C=O)/C=[SiH]\C=S
0.0, 21.6, 37.4, 37.9, 41.5

C[C@H](C=O)[C@@H](C)C#N < CCC(C#N)CC=O < C[C@H]1[C@H](C#N)C[C@@H]1O
0.0, 2.3, 11.3

C/C=C/C(=C/OC)CCl < CO[C@@H]1C(CCl)=C[C@H]1C < CO[C@@H]1[C@@]2(CCl)C[C@@]12C
0.0, 11.2, 26.0